Computed reactions and their energies (gas phase, electronic energies; reactants and products apart; closed-shell steps only)

C[C@H:1]1CC=CO[C@:2]1(CO)[Cl:3] → C[C:1]1=[C:2](CO)OC=CC1.[ClH:3] (loss of hydrogen chloride): broken C1–H4, C2–Cl3; formed Cl3–H4; energy change +19.2 ± 0.7 kcal/mol

C[C@H:1]1[CH2:2]C=C[O:3][C@@:4]1(Cl)CO → C(C=[O:3])=[CH2:2].C/[CH:1]=[C:4](/Cl)CO (retro-[4+2] cycloaddition): broken C1–C2, O3–C4; energy change +34.5 ± 0.7 kcal/mol

C[C@H]1C[CH:1]=C[O:2][C@@:3]1(Cl)[CH2:4]O → CC(C[CH2:1]C=[O:2])/[C:3](Cl)=[CH:4]/O (rearrangement): broken O2–C3, C4–H5; formed C1–H5; energy change +6.2 ± 0.7 kcal/mol

C[C@H:1]1C[CH:2]=C[O:3][C@@:4]1(Cl)CO → C/[C:1](C[CH2:2]C=[O:3])=[C:4](\Cl)CO (rearrangement): broken C1–H5, O3–C4; formed C2–H5; energy change +10.4 ± 0.7 kcal/mol

C[C@H]1CC=C[O:1][C@@:2]1(Cl)[CH2:3]O → CC(C/C=C\[OH:1])/[C:2](Cl)=[CH:3]\O (rearrangement): broken O1–C2, C3–H4; formed O1–H4; energy change +17.0 ± 0.7 kcal/mol

C[C@H:1]1CC=C[O:2][C@@:3]1(Cl)CO → C/[C:1](C/C=C\[OH:2])=[C:3](\Cl)CO (rearrangement): broken C1–H4, O2–C3; formed O2–H4; energy change +18.1 ± 0.7 kcal/mol

* * *

CC(NN)[NH2:3].N=[C:1]1CSN[CH2:2]1 → CC(NN)[NH:3][C:1](=N)CSN[CH3:2] (two become one): broken C1–C2, N3–H4; formed C1–N3, C2–H4; energy change -13.2 ± 0.8 kcal/mol

* * *

C[CH2:1][C:2]1(C#N)CCC[S:3]1 → C/[CH:1]=[C:2](\C#N)CCC[SH:3] (rearrangement): broken C1–H4, C2–S3; formed S3–H4; energy change +15.7 ± 0.6 kcal/mol

C([C:3]1([CH2:2][CH3:1])CCCS1)#[N:4] → C(=[C:3]1CCCS1)=[NH:4].[CH2:1]=[CH2:2] (loss of ethylene): broken C1–H5, C2–C3; formed N4–H5; energy change +54.8 ± 0.6 kcal/mol

CCC1(C#N)C[CH2:1][CH2:2][S:3]1 → CCC(C#N)(C[CH:1]=[CH2:2])[SH:3] (rearrangement): broken C1–H4, C2–S3; formed S3–H4; energy change +21.0 ± 0.6 kcal/mol

CC[C:1]1(C#[N:2])SC[CH2:4][CH2:3]1 → CC[C:1](=C=[NH:2])SC[CH:4]=[CH2:3] (rearrangement): broken C1–C3, C4–H5; formed N2–H5; energy change +46.0 ± 0.6 kcal/mol

* * *

O=C(O[CH3:1])O[C:2](=O)[Br:3] → O=C1O[CH2:1][C:2](=O)O1.[BrH:3] (loss of hydrogen bromide): broken C1–H4, C2–Br3; formed C1–C2, Br3–H4; energy change -5.1 ± 0.6 kcal/mol

O=C(O[CH3:1])O[C:2](Br)=[O:3] → O=C1O[CH2:1][C:2](Br)([OH:3])O1 (rearrangement): broken C1–H4; formed C1–C2, O3–H4; energy change -5.3 ± 0.6 kcal/mol

O=C(Br)O[C:3]([O:2][CH3:1])=[O:4] → O=C(Br)O[C:3][OH:4].[CH2:1]=[O:2] (loss of formaldehyde): broken C1–H5, O2–C3; formed O4–H5; energy change +71.7 ± 0.6 kcal/mol

* * *

CC12CC[C:3](C(=[CH2:1])[NH2:2])=[C:4]1C2 → C[C@@]12CC[C@@:3]3(C(=[NH:2])[CH2:1]3)[C@@H:4]1C2 (rearrangement): broken N2–H5; formed C1–C3, C4–H5; energy change -13.3 ± 0.7 kcal/mol

CC12CCC(C(N)=[CH2:1])=C1[CH2:2]2 → CC12CC/C(=C(/N)[CH3:1])C1=[CH:2]2 ([1,5] hydrogen shift): broken C2–H3; formed C1–H3; energy change +6.9 ± 0.7 kcal/mol

CC12C[C:2]1=C(C(N)=[CH2:1])[CH2:3]C2 → C[C@]12C[C@:2]13/C(=C(\N)[CH3:1])[C@@H:3]3C2 (rearrangement): broken C3–H4; formed C1–H4, C2–C3; energy change +33.1 ± 0.7 kcal/mol

C=C(N)C1=C2C[C:1]2([CH3:2])C[CH2:3]1 → C=C(N)C1=[CH:3]C[C:1]2=C1C2.[CH4:2] (loss of methane): broken C1–C2, C3–H4; formed C2–H4; energy change +34.2 ± 0.7 kcal/mol

* * *

C[C@@H]1CCO[C@@](C)(C(=[CH2:1])[OH:2])N1 → C[C@@H]1CCO[C@@](C)(C([CH3:1])=[O:2])N1 ([1,3] hydrogen shift): broken O2–H3; formed C1–H3; energy change -10.2 ± 0.8 kcal/mol

C=C(O)[C@]1(C)OCC[C@@H:2]([CH3:3])[NH:1]1 → C=C(O)C(C)(OCC[CH:2]=[CH2:3])[NH2:1] (rearrangement): broken N1–C2, C3–H4; formed N1–H4; energy change +18.8 ± 0.8 kcal/mol

C[C@H]1N[C@:2](C)(C(O)=[CH2:1])[O:5][CH2:4][CH2:3]1 → CC1N[C:2](C)=C(O)[CH2:1][CH2:3]1.[CH2:4]=[O:5] (loss of formaldehyde): broken C2–O5, C3–C4; formed C1–C3; energy change +15.8 ± 0.8 kcal/mol

C=C(O)[C@@]1(C)N[C@H](C)[CH2:1][CH2:2][O:3]1 → C=C(O)[C@@](C)(N[C@H](C)[CH:1]=[CH2:2])[OH:3] (rearrangement): broken C1–H4, C2–O3; formed O3–H4; energy change +17.3 ± 0.8 kcal/mol

C[C@H]1N[C@](C)([C:2](O)=[CH2:1])OC[CH2:3]1 → C[C@H]1N[C@@]2(C)OC[C@@H:3]1[C@@:2]2(O)[CH3:1] (rearrangement): broken C3–H4; formed C1–H4, C2–C3; energy change -10.1 ± 0.8 kcal/mol

C=C(O)[C@]1(C)OC[CH2:3][C@@H:2](C)[NH:1]1 → C=C(O)C(C)(OC[CH3:3])/[N:1]=[CH:2]/C (rearrangement): broken N1–H4, C2–C3; formed C3–H4; energy change +13.1 ± 0.8 kcal/mol

* * *

CC(=[CH2:1])[N:2](C)[CH:3]1[CH2:4][O:5]1 → C/C([CH2:1][CH2:4][CH:3]=[O:5])=[N:2]\C (rearrangement): broken N2–C3, C4–O5; formed C1–C4; energy change -30.5 ± 0.6 kcal/mol

C=C(C)N(C)[CH:1]1[CH2:2][O:3]1 → C=C(C)N(C)[CH2:1][CH:2]=[O:3] (rearrangement): broken C1–O3, C2–H4; formed C1–H4; energy change -19.0 ± 0.6 kcal/mol

CC(=[CH2:1])[N:2](C)[CH:3]1[CH2:4][O:5]1 → C/C([CH2:1][O:5][CH:3]=[CH2:4])=[N:2]\C (rearrangement): broken N2–C3, C4–O5; formed C1–O5; energy change -11.4 ± 0.6 kcal/mol

C=C(C)N(C)[CH:1]1[CH2:2][O:3]1 → C=C(C)N(C)[C:1]([CH3:2])=[O:3] (rearrangement): broken C1–H4, C2–O3; formed C2–H4; energy change -40.3 ± 0.6 kcal/mol

* * *

C[B:1]1[CH2:2][NH:3][NH:4]1 → C[B-:1]([NH+:3]=[CH2:2])=[NH:4] (rearrangement): broken B1–C2, N3–N4; formed B1–N3; energy change -16.2 ± 0.3 kcal/mol

C[B:1]1CN[NH:2]1 → C[BH-:1]1C[NH+]=[N:2]1 ([1,2] hydrogen shift): broken N2–H3; formed B1–H3; energy change +31.5 ± 0.3 kcal/mol

C[B:1]1[CH2:2][NH:3][NH:4]1 → C[B:1]=[NH:4].[CH2:2]=[NH:3] (retro-[2+2] cycloaddition): broken B1–C2, N3–N4; energy change -6.7 ± 0.4 kcal/mol

C[B:1]1C[NH:2]N1 → C[BH-:1]1C[N:2]=[NH+]1 (hydrogen shift): broken N2–H3; formed B1–H3; energy change +22.1 ± 0.4 kcal/mol

N1N[CH2:3][B:2]1[CH3:1] → N(N[CH3:3])[B:2]=[CH2:1] (rearrangement): broken C1–H4, B2–C3; formed C3–H4; energy change +23.0 ± 0.3 kcal/mol

* * *

C=COC1=C(O)[N:1]([OH:2])CC[CH2:3]1 → C=COC1=[CH:3]CC[N:1]=C1O.[OH2:2] (loss of water): broken N1–O2, C3–H4; formed O2–H4; energy change -32.2 ± 0.8 kcal/mol

C=[CH:1][O:2]C1=C([OH:3])N(O)CCC1 → C=[CH2:1].ON1CCCC(=[O:2])C1=[O:3] (loss of ethylene): broken C1–O2, O3–H4; formed C1–H4; energy change -11.4 ± 0.8 kcal/mol

ON1CCCC([O:3][CH:2]=[CH2:1])=[C:4]1O → ON1CCCC(=[O:3])[CH:4]1O.[CH:1]#[CH:2] (loss of acetylene): broken C1–H5, C2–O3; formed C4–H5; energy change +20.3 ± 0.8 kcal/mol

C=CO[C:1]1=C([OH:2])N(O)CCC1 → C=CO[CH:1]1CCCN(O)C1=[O:2] (rearrangement): broken O2–H3; formed C1–H3; energy change -20.4 ± 0.8 kcal/mol

C=COC1=[C:1]([OH:2])[N:3]([OH:4])CCC1 → C=CO/C(CCC[N:3]=[O:4])=[C-:1]\[OH2+:2] (rearrangement): broken C1–N3, O4–H5; formed O2–H5; energy change +98.5 ± 0.8 kcal/mol

* * *

CCCC[C:1](C)([NH2:2])[OH:3] → CCCC[C:1](C)=[O:3].[NH3:2] (loss of ammonia): broken C1–N2, O3–H4; formed N2–H4; energy change +6.4 ± 0.6 kcal/mol

CCCC[C:1](C)([NH2:2])[OH:3] → CCCC[C:1](C)=[NH:2].[OH2:3] (loss of water): broken C1–O3, N2–H4; formed O3–H4; energy change +11.8 ± 0.6 kcal/mol

CCCC[C:1](N)([CH3:2])[OH:3] → CCCC[C:1](N)=[CH2:2].[OH2:3] (loss of water): broken C1–O3, C2–H4; formed O3–H4; energy change +15.6 ± 0.6 kcal/mol

CCCC[C:1](O)([CH3:2])[NH2:3] → CCCC[C:1](O)=[CH2:2].[NH3:3] (loss of ammonia): broken C1–N3, C2–H4; formed N3–H4; energy change +18.0 ± 0.6 kcal/mol

CCCC[C:1](N)([CH3:2])[OH:3] → CCCC[C:1](N)=[O:3].[CH4:2] (loss of methane): broken C1–C2, O3–H4; formed C2–H4; energy change -5.2 ± 0.6 kcal/mol

CCC[CH2:1][C:2](C)(N)[OH:3] → CCC[CH3:1].C[C:2](N)=[O:3] (fragmentation): broken C1–C2, O3–H4; formed C1–H4; energy change -2.5 ± 0.6 kcal/mol

* * *

C[C@@H]1[C@@H:1](C)[C:2]12C[P:3]2C → CC1[C:1](C)=[C:2]1C[PH:3]C (rearrangement): broken C1–H4, C2–P3; formed P3–H4; energy change +18.9 ± 0.6 kcal/mol

C[C@H:1]1C2(C[P:3]2[CH3:4])[C@@H:2]1C → C[C@@H:1]1[C@@]2([CH:2](C)[CH3:4])C[P:3]21 (rearrangement): broken C1–C2, P3–C4; formed C1–P3, C2–C4; energy change -11.2 ± 0.6 kcal/mol

C[C@@H]1[C@@H:1](C)[C:2]12C[P:3]2[CH3:4] → C[C@@H]1[C@@H:1](C)[P:3]2C[C@@:2]12[CH3:4] (rearrangement): broken C1–C2, P3–C4; formed C1–P3, C2–C4; energy change -15.7 ± 0.6 kcal/mol

* * *

CC[CH2:4][CH2:3][CH:2]=C=[CH:1]C → CC[CH:4]=[CH2:3].C[CH2:1]C#[CH:2] (fragmentation): broken C2–C3, C4–H5; formed C1–H5; energy change +25.6 ± 0.3 kcal/mol

CC[CH2:3]CC=[C:2]=[CH:1]C → CC[C@@H:3]1CC=[CH:2][C@H:1]1C (rearrangement): broken C3–H4; formed C1–C3, C2–H4; energy change -28.3 ± 0.3 kcal/mol